Lowest calculated barriers found (electronic energies, gas phase; products apart; closed-shell steps only; from a machine-learned potential)

product, barrier, reaction energy (kJ/mol)

**C=C/C=C(/CCl)C(=O)ON=C**
C=NOC1=C(CCl)C=CCO1	125 ± 3	43 ± 3  (ring closure (ring of 6))
C#N.C=C/C=C(/CCl)C(=O)O	142 ± 3	-136 ± 3  (loss of hydrogen cyanide)
C=[N+]([O-])C/C=C\C(=C=O)CCl	166 ± 3	94 ± 3  ([2,5] sigmatropic shift)
C=NOC(=O)C1(CCl)C=CC1	183 ± 3	44 ± 3  (ring closure (ring of 4))
C=NOC/C=C\C(=C=O)CCl	190 ± 3	86 ± 3  ([1,5] shift of a group)
C=NOC(=O)C(=C)/C=C\CCl	239 ± 3	10 ± 3  ([1,5] shift of a group)
C=CC(CN=O)C(=C=O)CCl	243 ± 3	117 ± 3  ([3,3] sigmatropic shift)

---

**C[C@@H]1NOCC[C@H]1F**
C[C@H](N)[C@H](F)CC=O	266 ± 9	-123 ± 2
CC1C=CCON1.F	271 ± 2	71 ± 2  (loss of hydrogen fluoride)
CC1=CCCON1.F	287 ± 2	53 ± 2  (loss of hydrogen fluoride)
C=C[C@@H](F)[C@H](C)NO	342 ± 2	63 ± 2
CN[C@@H]1OCC[C@H]1F	365 ± 3	-98 ± 2

---

**CC(=C=CPF)C(C)C**
C/C(=C\C=P\F)C(C)C	156 ± 3	-72 ± 3  ([1,3] hydrogen shift)
C=CC.CC#CCPF	253 ± 3	110 ± 3  (loss of propene)
CC(=C=C=P)C(C)C.F	297 ± 3	147 ± 3  (loss of hydrogen fluoride)
CC#C/C=P/F.CCC	323 ± 9	77 ± 3

---

**CCCC1(C)CCN1**
C=C.CCCC(C)=N	247 ± 9	42 ± 2  (retro-[2+2] cycloaddition)
C=C(C)CCC.C=N	257 ± 9	64 ± 2  (retro-[2+2] cycloaddition)
CC1=NCC1.CCC	431 ± 2	66 ± 2

---

**C=C(N)O[C@@H]1[C@H](O)C1(C)C**
CC1(C)[C@@H]2O[C@](C)(N)O[C@@H]21	130 ± 3	-56 ± 3
CC(=N)O[C@@H]1[C@H](O)C1(C)C	252 ± 3	-44 ± 3  ([1,3] hydrogen shift)

---

**O=C/C=C(/Br)C(=O)F**
F[C@@]12OC=C[C@]1(Br)O2	151 ± 3	112 ± 2
FC1=C(Br)[C@@H]2O[C@@H]2O1	186 ± 3	132 ± 2
O=C=C/C(Br)=C(\O)F	213 ± 2	70 ± 2  ([1,5] hydrogen shift)
O=C1CC(Br)=C(F)O1	222 ± 2	-24 ± 2
O=C1OC(F)C=C1Br	223 ± 3	-53 ± 2
O=CC1OC(F)=C1Br	250 ± 2	162 ± 2  (ring closure (ring of 4))
O=C(F)C(Br)=C=CO	274 ± 2	79 ± 2  ([1,3] hydrogen shift)